Calculated reaction path (gas phase, electronic energies; machine-learned potential, ±0.6 kcal/mol)

BC(=C=C=O)N=C → BC1=NCC1=C=O (ring closure (ring of 4))

11
reactant, positions in Å
B -0.319 0.281 -1.481
C 0.323 0.203 -0.078
C -0.631 0.916 0.560
C -1.744 1.481 0.161
O -2.757 2.045 0.051
N 1.493 -0.242 0.433
C 1.636 -1.307 1.105
H -0.040 1.191 -2.190
H -1.100 -0.561 -1.784
H 2.623 -1.561 1.471
H 0.806 -1.976 1.324

11
transition state, 28.7 kcal/mol above the reactant
B 0.028 0.356 -2.027
C 0.331 0.103 -0.529
C -0.522 0.336 0.570
C -1.704 0.782 0.896
O -2.682 1.202 1.374
N 1.496 -0.352 -0.062
C 1.187 -0.756 1.186
H 0.911 0.657 -2.757
H -1.092 0.259 -2.412
H 1.874 -0.566 2.005
H 0.462 -1.551 1.324

11
product, -3.9 kcal/mol relative to the reactant
B 0.079 0.550 -2.083
C 0.350 0.066 -0.638
C -0.398 0.034 0.622
C -1.575 0.411 1.058
O -2.618 0.746 1.444
N 1.453 -0.493 -0.181
C 0.863 -0.614 1.182
H 0.934 0.411 -2.893
H -0.966 1.044 -2.358
H 1.406 -0.031 1.922
H 0.763 -1.651 1.497

Bond lengths, start to saddle to product (Å; atoms in order): C3-C7 3.22, 2.12, 1.52


C[C@H](P)[C@@]1(N)CCO1 → C=C(N)C(C)P.C=O (retro-[2+2] cycloaddition)

20
reactant, positions in Å
C -1.664 0.099 1.202
C -1.080 0.189 -0.205
P -1.388 -1.322 -1.255
C 0.405 0.553 -0.169
N 0.551 1.878 0.343
C 1.369 -0.465 0.463
C 1.891 -0.682 -0.959
O 1.030 0.354 -1.478
H -1.448 1.005 1.766
H -2.742 -0.042 1.161
H -1.240 -0.749 1.740
H -1.578 1.000 -0.750
H -0.807 -2.259 -0.364
H -2.685 -1.568 -0.747
H 0.016 2.533 -0.214
H 1.520 2.161 0.306
H 0.908 -1.321 0.945
H 2.077 -0.001 1.145
H 1.652 -1.652 -1.396
H 2.942 -0.454 -1.129

20
transition state, 41.1 kcal/mol above the reactant
C -1.699 -0.147 1.354
C -1.147 0.220 -0.029
P -1.340 -1.142 -1.311
C 0.270 0.661 0.101
N 0.531 1.936 0.017
C 1.369 -0.257 0.459
C 1.919 -0.616 -0.993
O 1.628 0.428 -1.793
H -1.591 0.685 2.052
H -2.755 -0.395 1.272
H -1.180 -1.011 1.764
H -1.723 1.057 -0.431
H -0.801 -2.176 -0.508
H -2.660 -1.440 -0.886
H -0.150 2.546 -0.407
H 1.504 2.171 -0.139
H 1.024 -1.115 1.033
H 2.132 0.282 1.019
H 1.406 -1.558 -1.266
H 2.993 -0.870 -0.905

20
product, 8.8 kcal/mol relative to the reactant
C -1.635 -0.585 1.635
C -1.313 0.186 0.365
P -1.599 -0.806 -1.193
C 0.087 0.744 0.306
N 0.244 1.769 -0.624
C 1.082 0.324 1.103
C 2.513 -0.459 -1.565
O 2.956 0.646 -1.764
H -1.453 0.028 2.516
H -2.679 -0.892 1.633
H -1.028 -1.486 1.711
H -1.994 1.038 0.279
H -0.968 -1.989 -0.745
H -2.897 -1.264 -0.876
H -0.367 1.698 -1.423
H 1.197 1.928 -0.916
H 0.908 -0.406 1.874
H 2.068 0.760 1.032
H 1.522 -0.759 -1.935
H 3.085 -1.216 -1.009

Bond lengths, start to saddle to product (Å; atoms in order): C4-O8 1.46, 2.34, 3.54; C6-C7 1.53, 1.59, 3.13


COC1(/C(O)=C(\F)P)C=C1Br → C=O.O/C(C1=CC1Br)=C(/F)P (loss of formaldehyde)

18
reactant, positions in Å
C 2.601 -0.943 -0.190
O 1.541 -0.072 -0.540
C 0.365 -0.213 0.227
C -0.667 0.638 -0.434
O -0.583 0.708 -1.794
C -1.669 1.267 0.191
F -1.747 1.174 1.547
P -2.946 2.350 -0.512
C 0.395 -0.492 1.699
C 0.036 -1.473 0.923
Br -0.603 -3.199 0.786
H 2.300 -1.989 -0.281
H 3.405 -0.733 -0.887
H 2.942 -0.761 0.829
H 0.316 0.438 -2.016
H -2.741 1.943 -1.843
H -4.033 1.470 -0.298
H 0.531 -0.076 2.679

18
transition state, 42.0 kcal/mol above the reactant
C 2.432 -0.944 -0.624
O 1.781 0.184 -0.720
C 0.274 -0.062 0.484
C -0.729 0.629 -0.314
O -0.606 0.540 -1.659
C -1.754 1.284 0.251
F -1.834 1.301 1.604
P -3.053 2.260 -0.562
C 0.639 -0.231 1.785
C 0.658 -1.364 1.012
Br -0.078 -3.085 1.189
H 2.308 -1.672 -1.433
H 3.444 -0.895 -0.210
H 1.850 -1.588 0.321
H 0.349 0.380 -1.786
H -2.884 1.663 -1.824
H -4.124 1.422 -0.181
H 0.769 0.213 2.754

18
product, -2.6 kcal/mol relative to the reactant
C 2.043 -1.501 -1.944
O 2.176 -0.358 -1.564
C 0.108 0.054 1.124
C -0.669 0.776 0.158
O -0.293 0.790 -1.147
C -1.791 1.424 0.524
F -2.147 1.376 1.825
P -2.853 2.488 -0.496
C 0.356 -0.326 2.353
C 1.217 -0.890 1.320
Br 0.978 -2.787 0.782
H 1.071 -1.888 -2.272
H 2.896 -2.187 -1.977
H 2.262 -0.659 1.172
H 0.615 0.450 -1.242
H -2.589 1.813 -1.705
H -4.044 1.779 -0.221
H 0.106 -0.317 3.396

Bond lengths, start to saddle to product (Å; atoms in order): C1-H14 1.09, 1.28, 3.23; O2-C3 1.41, 1.94, 3.42; C10-H14 2.99, 1.40, 1.08